[1,2] hydrogen shift: 10 computed examples (electronic energies, gas phase; closed-shell steps only; ±0.6 kcal/mol)

(reaction energy; kcal/mol)
CN1C=CSC1(C)Cl>>CN1[C]CSC1(C)Cl  29.8
C=NC(CCC)NC>>[CH]NC(CCC)NC  35.3
CC1=C(C(C)[SiH3])C(=O)NC1>>C[C@@H]([SiH3])C1=C([O-])[NH+]=C[C@@H]1C  41.1
CCOC1=CC(N)CC1>>CCOC1=C[C-]([NH3+])CC1  61.1
C=C(C)CC1CONC1=O>>C=C(C)CC1C[OH+]N=C1[O-]  41.3
C=N/C(=N\C)C(=O)OC>>C=N/C([NH+]=C)=C(\[O-])OC  13.0
Nc1n[nH]cc1O>>NC1=N[NH+]=CC1[O-]  49.3
CB1OC(C)(N)N=CN1C>>CB1OC(C)(N)N[C]N1C  25.3
OC1=CON1>>OC1[C]ON1  34.4
[BH3-][N+]#CC=C>>BN[C]C=C  20.6